Calculated reactions (gas phase, electronic energies; relative to separate molecules; machine-learned potential, ±0.03 eV)

**CC(=O)NC=O.[N-]=[N+]=N**
* CC(O)(N=[N+]=[N-])NC=O, activation energy 1.25 eV  (addition)
* CC(=O)NC(O)N=[N+]=[N-], activation energy 1.26 eV  (addition)
* CC1(NC=O)N=NNO1, activation energy 1.92 eV  ([3+2] cycloaddition)
* CC(N)=O.[N-]=[N+]=NC=O, activation energy 2.17 eV
* CC(=O)NN(C=O)N=N, activation energy 3.48 eV

* * *

**CC/C=C/SC(C)C**
* C=CC.CCCC=S, activation energy 2.12 eV  (loss of propene)

* * *

**C=P.O=Cc1ccncc1**
* O=CC1=C[C@H]2N=C[C@@H]1CP2, activation energy 0.66 eV  ([4+2] cycloaddition)
* C1=CC2=COCPC2C=N1, activation energy 1.08 eV  ([4+2] cycloaddition)
* O=CC12C=CN(C=C1)PC2, activation energy 1.19 eV  ([4+2] cycloaddition)
* O=C(CP)c1ccncc1, activation energy 1.74 eV  (addition)